Calculated reactions (gas phase, no zero-point energy; ±0.5 kcal/mol)

CC(/C=[CH:1]/CC=O)=[CH2:2] → CC1=C[CH:1](CC=O)[CH2:2]1 (ring closure (ring of 4)): formed C1–C2; Ea = 46 kcal/mol; energy change 10 kcal/mol

CC(/C=C/[CH2:1][CH:2]=O)=[CH2:3] → C/C(=C\C=[CH2:1])[CH2:3][CH:2]=O ([1,5] shift of a group): broken C1–C2; formed C2–C3; Ea = 86 kcal/mol; energy change 1 kcal/mol

CC(/[CH:1]=C/C[CH:2]=[O:3])=[CH2:4] → CC1=[C:1]=CC[CH2:2][O:3][CH2:4]1 (rearrangement): broken C1–H5; formed C2–H5, O3–C4; Ea = 103 kcal/mol; energy change 32 kcal/mol